Computed activation energies (gas phase, no zero-point energy; from a machine-learned potential)

C[C:2](C(=N)/[N:3]=[CH:4]\C)=[CH2:1] → C[C@@:2]12C(=N)[N:3]1[C@H:4](C)[CH2:1]2 (rearrangement): formed C1–C4, C2–N3; Ea = 52.6 ± 2.1 kcal/mol

C=[C:1](C)[C:2](/N=C\C)=[NH:3] → C/C=N\[C:2]#[N:3].C=[CH:1]C (loss of propene): broken C1–C2, N3–H4; formed C1–H4; Ea = 103.6 ± 0.6 kcal/mol

* * *

O=C=[C:1]1C=C[CH:2]1P → O=C=[C:1]=C/C=[CH:2]/P (ring opening): broken C1–C2; Ea = 30.6 ± 0.5 kcal/mol

O=[C:1]=[C:2]1C=CC1[PH2:3] → O=[CH:1][C@@:2]12C=C[C@@H]1[PH:3]2 (rearrangement): broken P3–H4; formed C1–H4, C2–P3; Ea = 43.7 ± 0.5 kcal/mol

C(=[O:1])=[C:2]1C=C[CH:3]1[PH2:4] → C([OH:1])#[C:2]/C=C\[CH:3]=[PH:4] (rearrangement): broken C2–C3, P4–H5; formed O1–H5; Ea = 47.1 ± 0.5 kcal/mol

O=[C:1]=C1C=C[CH:2]1[PH2:3] → O=[C:1](C1=[CH:2]C=C1)[PH2:3] ([1,3] shift of a group): broken C2–P3; formed C1–P3; Ea = 59.0 ± 0.5 kcal/mol

O=[C:1]=C1C=C[CH:2]1P → O=[CH:1]C1=[C:2](P)C=C1 ([1,3] hydrogen shift): broken C2–H3; formed C1–H3; Ea = 67.9 ± 0.5 kcal/mol

* * *

CC(=C=[CH:1][C:2](=O)C(C)C)C=[O:3] → C/C(C#[CH:1])=C/[O:3][C:2](=O)C(C)C ([1,5] shift of a group): broken C1–C2; formed C2–O3; Ea = 50.4 ± 0.6 kcal/mol

CC(=[C:1]=CC(=O)C(C)C)[CH:2]=O → CC(/[CH:1]=C\C(=O)C(C)C)=[C:2]=O ([1,3] hydrogen shift): broken C2–H3; formed C1–H3; Ea = 51.9 ± 0.5 kcal/mol

CC(=[C:1]=CC(=O)C(C)C)[CH:2]=O → CC(/[CH:1]=C/C(=O)C(C)C)=[C:2]=O ([1,3] hydrogen shift): broken C2–H3; formed C1–H3; Ea = 53.3 ± 0.5 kcal/mol

C[C:1](=C=[CH:2][C:3](=O)[CH:4](C)C)C=O → C[C:4](C)=[C:3]=O.C[CH:1](C#[CH:2])C=O (fragmentation): broken C2–C3, C4–H5; formed C1–H5; Ea = 72.9 ± 0.5 kcal/mol